Computed reactions and their energies (gas phase, no zero-point energy; products apart; closed-shell steps only; from a machine-learned potential, ±0.6 kcal/mol)

C=C1CCC(N)CN1

| product | reaction energy (kcal/mol) | kind |
|---|---|---|
| CC1=NCC(N)CC1 | -5.4 | [1,3] hydrogen shift |
| C=C(N)CCC(C)=N | 4.5 |  |
| C=C1CC=CCN1.N | 16.6 | loss of ammonia |
| C=C1[CH-]CC(N)C[NH2+]1 | 56.1 | hydrogen shift |
| C=CCCC(=N)CN | 14.1 |  |
| C=C(CC)NCC=N | 15.9 |  |
| C=C(CCC=N)NC | 15.6 |  |

CC(=C=O)C1(N)CC1

| product | reaction energy (kcal/mol) | kind |
|---|---|---|
| CC1=C(N)CCC1=O | -46.5 | [1,3] shift of a group |
| C=C/C(N)=C(/C)C=O | -19.1 |  |
| CC#CO.N=C1CC1 | 62.8 |  |
| CC1C(=O)NC12CC2 | -12.1 |  |
| CC#CO.NC1=CC1 | 75.9 |  |

OC1(/N=C(/F)S)CS1

| product | reaction energy (kcal/mol) | kind |
|---|---|---|
| O/C(CS)=N/C(F)=S | -16.9 |  |
| O=C(CS)/N=C(/F)S | -17.6 |  |
| OC1=NC(F)(S)SC1 | -24.2 | [1,3] shift of a group |
| FC(=S)/N=C1\CS1.O | 18.5 | loss of water |
| CS/C(O)=N/C(F)=S | -22.2 |  |